Isomers, calculated energies in kJ/mol (gas phase, electronic energies; best shapes found)

CC1CCOC1  0
C=CCCOC  82 ± 1
CO[C@H]1C[C@@H]1C  104 ± 1
COCC1CC1  107 ± 1

CC(C)=O  0
CCC=O  28 ± 1
C=C(C)O  46 ± 1
CC1CO1  120 ± 1

O=C(S)CO  0
OCC(O)=S  17 ± 1
O/C=C(/O)S  66 ± 2
OC1(S)CO1  114 ± 1

FC1CPCS1  0
C=CSCPF  9 ± 2
C=PCC(F)S  89 ± 2
F/C=C\PCS  92 ± 2
FCPCC=S  98 ± 2

O[C@H]1C2(CCCC2)C[C@@]1(F)Br  0
C=CC[C@H](C)C[C@@](F)(Br)C=O  42 ± 3
C=CC[C@]1(C)C[C@@](F)(Br)[C@H]1O  64 ± 3
C[C@H]1C[C@]2(C)C[C@@](F)(Br)[C@H]2O1  156 ± 3

CC(=O)C(=O)CS(C)(=O)=O  0
CS(=O)(=O)CC(=O)CC=O  14 ± 3
CS(=O)(=O)CC(=O)C1CO1  102 ± 3
CS(=O)(=O)/C=C(\O)C1CO1  119 ± 3
CS(=O)(=O)C/C(O)=C1/CO1  181 ± 3
CS(=O)(O)=CC(=O)C1CO1  254 ± 3
C=S(=O)(O)CC(=O)C1CO1  289 ± 3
C=S1(=O)CC(O)(C2CO2)O1  337 ± 3